Computed reactions, easiest found (electronic energies, gas phase; reactants and products apart; machine-learned potential, ±3 kJ/mol)

Start: C1=C(C2CC2)C1.CN=[N+]=[N-]
* CN1N=N[C@H]2C[C@]21C1CC1, activation energy 62 kJ/mol, ΔE -213 kJ/mol  ([3+2] cycloaddition)
* CN1N=N[C@]2(C3CC3)C[C@H]12, activation energy 63 kJ/mol, ΔE -212 kJ/mol  ([3+2] cycloaddition)
* C#CC1CC1.C=N/N=N/C, activation energy 209 kJ/mol, ΔE 2 kJ/mol